Computed reactions, easiest found (electronic energies, gas phase; products apart; closed-shell steps only; machine-learned potential, ±0.6 kcal/mol)

Reactions of C=c1ccc(=O)c(=C=S)o1
  O=C1C=C[C@]23CC(=S)[C@]12O3   barrier 59.8 kcal/mol, ΔE 28.5 kcal/mol

---

Reactions of C=C/C(C)=C(\CN)OC
  C/C=C(C)\C(=C/N)OC   barrier 39.0 kcal/mol, ΔE -4.3 kcal/mol  ([1,5] hydrogen shift)
  CC/C(C)=C(\C=N)OC   barrier 60.3 kcal/mol, ΔE -4.8 kcal/mol
  C/C=C(C)/C(=C/N)OC   barrier 66.9 kcal/mol, ΔE -7.1 kcal/mol  ([1,5] hydrogen shift)
  CO[C@H]1C(C)=CC[C@H]1N   barrier 69.8 kcal/mol, ΔE -16.5 kcal/mol
  C=CC(=C)C(=C)OC.N   barrier 74.6 kcal/mol, ΔE 11.6 kcal/mol  (loss of ammonia)
  C=CC(C)=C=CN.CO   barrier 79.5 kcal/mol, ΔE 26.4 kcal/mol  (loss of methanol)

---

Reactions of CC/C(=C(\Cl)Br)C(C)OC
  C/C=C(\CC)C(Cl)Br.C=O   barrier 50.9 kcal/mol, ΔE 9.8 kcal/mol  (loss of formaldehyde)
  C/C=C(/CC)C(Cl)Br.C=O   barrier 57.9 kcal/mol, ΔE 11.6 kcal/mol  (loss of formaldehyde)